Computed reactions and barriers (gas phase, no zero-point energy; closed-shell steps only)

CSN1CC(=[CH2:1])N=C[CH2:2]1>>CSN1CC([CH3:1])=NC=[CH:2]1
broken C2–H3; formed C1–H3
barrier 56.4 ± 0.6 kcal/mol   ΔE -8.8 ± 0.6 kcal/mol

C=C1CN(S[CH3:1])C[CH:2]=N1>>C=C1CN([S+]=[CH2:1])C[CH2:2][N-]1
broken C1–H3; formed C2–H3
barrier 60.1 ± 2.1 kcal/mol   ΔE 55.5 ± 2.1 kcal/mol

C1=N[C:2](=[CH2:1])CN(S[CH3:3])C1>>C1=N[C:2]2([CH3:1])CN(C1)S[CH2:3]2
broken C3–H4; formed C1–H4, C2–C3
barrier 64.4 ± 2.1 kcal/mol   ΔE -16.9 ± 0.6 kcal/mol

C=C1CN(SC)[CH2:1][CH:2]=N1>>C=C(CN(SC)[CH3:1])[N+]#[C-:2]
broken C1–C2, C2–H3; formed C1–H3
barrier 88.3 ± 0.6 kcal/mol   ΔE 21.4 ± 0.6 kcal/mol